Calculated start, saddle point and product (gas phase, electronic energies; from a machine-learned potential, ±2 kJ/mol)

CCC(O)(O)OCN → C=O.CCC(=O)O.N

19
reactant, positions in Å
C -1.699 -1.668 0.745
C -0.188 -1.597 0.894
C 0.399 -0.266 0.473
O -0.077 0.733 1.318
O 1.809 -0.302 0.531
O 0.040 -0.051 -0.867
C 0.652 1.044 -1.504
N 0.170 2.304 -0.946
H -2.067 -2.634 1.086
H -1.990 -1.540 -0.295
H -2.179 -0.890 1.334
H 0.304 -2.364 0.300
H 0.103 -1.747 1.934
H -0.016 1.561 0.808
H 2.041 0.056 1.391
H 0.406 0.917 -2.556
H 1.732 1.011 -1.372
H 0.802 3.059 -1.172
H -0.742 2.537 -1.317

19
transition state, 103 kJ/mol above the reactant
C -1.695 -1.465 0.804
C -0.196 -1.636 0.946
C 0.577 -0.357 0.768
O 0.215 0.736 1.274
O 1.923 -0.603 0.721
O 0.207 -0.207 -1.091
C 0.734 0.924 -1.500
N -0.130 2.095 -0.874
H -2.205 -2.399 1.033
H -1.947 -1.174 -0.213
H -2.060 -0.699 1.486
H 0.195 -2.366 0.242
H 0.054 -1.982 1.952
H -0.134 1.786 0.138
H 2.330 0.207 1.046
H 0.706 1.083 -2.583
H 1.743 1.154 -1.119
H 0.253 3.027 -0.993
H -1.070 2.042 -1.251

19
product, 20 kJ/mol relative to the reactant
C -1.413 -1.025 0.852
C -0.031 -1.589 1.120
C 1.027 -0.531 1.181
O 0.852 0.662 1.108
O 2.251 -1.057 1.363
O 0.665 -0.729 -1.776
C 0.814 0.407 -2.160
N -0.969 2.271 -0.830
H -2.152 -1.824 0.857
H -1.441 -0.541 -0.122
H -1.689 -0.294 1.608
H 0.270 -2.290 0.342
H 0.006 -2.136 2.064
H -0.559 1.844 -0.006
H 2.865 -0.313 1.395
H 0.329 0.776 -3.072
H 1.446 1.120 -1.616
H -0.802 3.266 -0.761
H -1.970 2.144 -0.766

Bond lengths, start to saddle to product (Å; atoms in order): C3–O6 1.40, 1.90, 2.99; O4–H14 0.97, 1.59, 2.15; C7–N8 1.46, 1.58, 2.90; N8–H14 1.91, 1.06, 1.01